Computed reactions, easiest found (gas phase, electronic energies; products apart; from a machine-learned potential, ±2 kJ/mol)

Reactions of CNS/C=C\CF
  C=N.FCCC=S   ΔE = 46 kJ/mol   Ea = 163 kJ/mol
  CN.F/C=C/C=S   ΔE = 38 kJ/mol   Ea = 203 kJ/mol  (loss of methylamine)
  C=C=CSNC.F   ΔE = 92 kJ/mol   Ea = 315 kJ/mol  (loss of hydrogen fluoride)